Calculated reaction path (gas phase, electronic energies; machine-learned potential, ±0.018 eV)

C/[O+]=C(\O)C[SiH3] → C/[O+]=C/C[SiH2]O

15
reactant, positions in Å
C -0.770 1.038 0.396
C -0.267 -0.322 0.449
O 0.581 -0.740 1.335
O -0.620 -1.148 -0.445
C -0.055 -2.505 -0.452
Si 0.436 2.174 -0.604
H -0.865 1.455 1.397
H -1.733 1.049 -0.112
H 0.801 -0.057 1.983
H 1.017 -2.432 -0.593
H -0.538 -2.985 -1.291
H -0.299 -2.988 0.485
H -0.165 3.508 -0.559
H 0.529 1.609 -1.954
H 1.724 2.103 0.103

15
transition state, 1.94 eV above the reactant
C -1.188 1.031 -0.001
C -0.053 -0.018 0.136
O 0.593 0.108 1.369
O -0.547 -1.243 -0.176
C 0.450 -2.279 -0.264
Si 0.045 2.291 -0.406
H -1.740 1.138 0.928
H -1.842 0.788 -0.836
H -0.007 -0.176 2.070
H 1.235 -1.981 -0.960
H -0.068 -3.151 -0.642
H 0.876 -2.483 0.715
H 0.841 2.992 0.597
H 0.385 2.512 -1.811
H 0.797 0.228 -0.580

15
product, -0.88 eV relative to the reactant
C -1.111 0.841 -0.424
C -0.471 -0.409 -0.641
O 1.040 1.093 1.295
O -0.532 -1.324 0.224
C 0.244 -2.551 0.058
Si 0.271 2.046 0.228
H -1.877 0.795 0.346
H -1.446 1.294 -1.355
H 1.637 1.445 1.957
H 0.755 -2.534 -0.900
H -0.468 -3.365 0.119
H 0.940 -2.577 0.886
H -0.445 3.187 0.800
H 1.101 2.407 -0.926
H 0.136 -0.588 -1.529

Changing bonds at start, saddle and product (Å; atoms numbered as listed): C2–O3 1.30, 1.40, 2.88; Si6–H15 1.47, 2.20, 3.17; C2–H15 3.16, 1.14, 1.09; O3–Si6 3.50, 2.87, 1.62